Computed reactions and their energies (gas phase, no zero-point energy; ±3 kJ/mol)

From C/N=C1\OCCC1=C=O

| product | reaction energy (kJ/mol) | kind |
|---|---|---|
| CN1C(=O)C2=C1OCC2 | 118 | ring closure (ring of 4) |
| CN=C=C(C=O)CC=O | 41 |  |
| C/N=C/C(=C=O)CC=O | 42 |  |
| C=NC1=C([C]O)CCO1 | 222 | [1,6] hydrogen shift |